Ring closure (ring of 6), calculated (electronic energies, gas phase; closed-shell steps only; machine-learned potential, ±3 kJ/mol)

barrier, reaction energy in kJ/mol
C=C1CC/C1=C(\Cl)C#CO | OC1=C=C(Cl)C2=C(CC2)C1 | 117 | -13
C#C/C=C1/NOCC(=O)C1=O | O=C1CONC2=C1OC=C=C2 | 121 | 52
C=C/C(O)=C(F)\C(Br)=C(\C)S | CC1(S)CC=C(O)C(F)=C1Br | 152 | -60
C=C/C(=C\C(=C)NOC)OC | C=C1[CH-]C(OC)=CC[NH+]1OC | 200 | 132